Calculated reaction energies (electronic energies, gas phase; products apart; closed-shell steps only)

{"reactant": "C#CCc1ccc(NC(C)=O)o1", "reactions_kcal_mol": [{"product": "C.C#CCc1ccc(N=C=O)o1", "reaction_energy": 15.6, "error": 0.8, "type": "loss of methane"}]}

---

{"reactant": "CN(C)c1ccc(C(F)F)o1", "reactions_kcal_mol": [{"product": "CN(C)C1(F)C=C/C(=C\\F)O1", "reaction_energy": 14.6, "error": 0.8, "type": "[1,5] shift of a group"}, {"product": "CN(C)C(=O)/C=C\\C=C(F)F", "reaction_energy": 2.0, "error": 0.8}, {"product": "CN(C)C(=O)C=C=CC(F)F", "reaction_energy": 14.8, "error": 0.8}, {"product": "CN(C)C1C=CC(=C(F)F)O1", "reaction_energy": 21.9, "error": 0.8, "type": "[1,5] hydrogen shift"}, {"product": "CN1C[C@]12C=C[C@H](C(F)F)O2", "reaction_energy": 24.9, "error": 0.8}]}

---

{"reactant": "CCc1ccc(OOC)o1", "reactions_kcal_mol": [{"product": "CCC1=CC(OC)C(=O)O1", "reaction_energy": -64.8, "error": 0.4, "type": "[1,3] shift of a group"}]}

---

{"reactant": "NCc1ccc(CN)o1", "reactions_kcal_mol": [{"product": "N/C=C\\C=C/C(=O)CN", "reaction_energy": 7.4, "error": 0.7}, {"product": "N/C=C1/C=CC(CN)O1", "reaction_energy": 10.0, "error": 0.6, "type": "[1,5] hydrogen shift"}, {"product": "C=N.NCc1ccco1", "reaction_energy": 25.2, "error": 0.6}]}